Computed reactant, transition state and product (gas phase, no zero-point energy; ±1.3 kcal/mol)

CCCPC1CON1 → C=O.CCCPC=N (retro-[2+2] cycloaddition)

20
reactant, positions in Å
C -2.75 1.90 0.31
C -1.89 0.78 0.89
C -0.51 0.73 0.25
P 0.55 -0.58 1.01
C 1.92 -0.61 -0.21
C 2.82 -1.84 -0.29
O 2.73 -1.80 -1.73
N 1.61 -0.83 -1.66
H -3.73 1.91 0.77
H -2.28 2.87 0.49
H -2.87 1.77 -0.76
H -1.78 0.91 1.97
H -2.39 -0.18 0.74
H -0.59 0.58 -0.83
H 0.01 1.68 0.40
H -0.13 -1.70 0.49
H 2.50 0.31 -0.11
H 2.35 -2.75 0.11
H 3.84 -1.76 0.07
H 0.79 -1.43 -1.70

20
transition state, 34.5 kcal/mol above the reactant
C -2.64 2.09 0.51
C -1.84 0.88 0.96
C -0.50 0.77 0.23
P 0.48 -0.67 0.84
C 1.76 -0.79 -0.53
C 2.80 -1.87 -0.32
O 3.38 -1.97 -1.59
N 1.12 -1.04 -1.78
H -3.59 2.16 1.03
H -2.09 3.01 0.70
H -2.84 2.04 -0.56
H -1.66 0.93 2.04
H -2.42 -0.03 0.79
H -0.66 0.70 -0.84
H 0.09 1.67 0.43
H -0.36 -1.70 0.34
H 2.25 0.19 -0.57
H 2.33 -2.81 -0.01
H 3.57 -1.59 0.40
H 1.04 -2.06 -1.88

20
product, -31.8 kcal/mol relative to the reactant
C -2.00 2.86 0.91
C -1.65 1.46 1.40
C -0.57 0.80 0.56
P -0.16 -0.89 1.20
C 0.94 -1.46 -0.15
C 3.25 -2.27 -2.22
O 3.54 -1.14 -1.88
N 0.82 -2.49 -0.89
H -2.79 3.30 1.52
H -1.13 3.51 0.95
H -2.35 2.83 -0.12
H -1.34 1.49 2.45
H -2.55 0.84 1.37
H -0.87 0.75 -0.49
H 0.35 1.39 0.61
H -1.31 -1.57 0.73
H 1.86 -0.88 -0.28
H 2.73 -2.47 -3.17
H 3.51 -3.15 -1.61
H -0.06 -2.98 -0.69

Changing bonds at start, saddle and product (Å; atoms numbered as listed): C5–C6 1.52, 1.51, 3.21; O7–N8 1.48, 2.45, 3.19